Substituent effects on [R]CC(=O)Cl with isoprene (addition), calculated (electronic energies, gas phase; relative to separate molecules; lowest routes found; machine-learned potential, ±0.8 kcal/mol)

R = methoxymethyl: C=CC(=C)C.COCCC(=O)Cl → C=C=C(C)CC(O)(Cl)CCOC

| R | barrier (kcal/mol) | reaction energy (kcal/mol) |
|---|---|---|
| fluoro | 37.2 | 0.9 |
| methoxymethyl | 47.8 | 1.2 |
| H | 41.5 | 4.6 |
| ethynyl | 42.7 | 2.1 |
| methoxycarbonyl | 42.4 | -1.5 |